Calculated reactions, lowest barriers found (electronic energies, gas phase; reactants and products apart; closed-shell steps only)

Start: C/C(=C/N)C(=C=N)CCl
* CC1=C[NH2+]C([NH-])=C1CCl, Ea = 65 ± 3 kJ/mol, energy change +29 ± 3 kJ/mol  (ring closure (ring of 5))
* C/C(C=N)=C(/[C]N)CCl, Ea = 120 ± 3 kJ/mol, energy change +111 ± 3 kJ/mol  ([1,6] hydrogen shift)
* C/C(C=N)=C(/C=N)CCl, Ea = 120 ± 3 kJ/mol, energy change -28 ± 3 kJ/mol  ([1,5] hydrogen shift)
* CC1=C[NH2+][N-]C=C1CCl, Ea = 251 ± 3 kJ/mol, energy change +92 ± 3 kJ/mol

Start: C=C1CSC[C@H]1O[C@H](O)Br
* Br.C=C1CSCC1OC=O, Ea = 97 ± 3 kJ/mol, energy change -2 ± 3 kJ/mol  (loss of hydrogen bromide)
* CC1=CCSC1.O=C(O)Br, Ea = 183 ± 3 kJ/mol, energy change -42 ± 3 kJ/mol
* C=C1CSCC1O.O=CBr, Ea = 195 ± 3 kJ/mol, energy change +46 ± 3 kJ/mol
* C[C@]12CSC[C@H]1O[C@@H](Br)O2, Ea = 243 ± 3 kJ/mol, energy change -65 ± 3 kJ/mol
* C=C(C)[C@@H](C=S)O[C@H](O)Br, Ea = 312 ± 9 kJ/mol, energy change +78 ± 3 kJ/mol

Start: C=CP(C)Cl.OC1SC=C1S
* CP(Cl)CC[C@H]1S[C@H](O)C1=S, Ea = 85 ± 3 kJ/mol, energy change -141 ± 3 kJ/mol  (addition)
* C[C@H]([C@@H]1SC(O)=C1S)P(C)Cl, Ea = 138 ± 3 kJ/mol, energy change -137 ± 3 kJ/mol  (addition)
* C[C@H](SC1=CS[C@H]1O)P(C)Cl, Ea = 195 ± 9 kJ/mol, energy change -101 ± 3 kJ/mol  (addition)
* CP(Cl)CCOC1SC=C1S, Ea = 215 ± 3 kJ/mol, energy change -67 ± 3 kJ/mol  (addition)
* C[C@H](O[C@@H]1SC=C1S)P(C)Cl, Ea = 215 ± 3 kJ/mol, energy change -64 ± 3 kJ/mol  (addition)

Start: C/C=C(\C)C(Br)CC
* CC/C=C(/C)C(C)Br, Ea = 171 ± 9 kJ/mol, energy change +5 ± 2 kJ/mol  ([1,3] shift of a group)
* C=C.CC/C(C)=C/Br, Ea = 265 ± 2 kJ/mol, energy change +125 ± 2 kJ/mol  (loss of ethylene)
* C/C=C(\C)C(C)CBr, Ea = 271 ± 2 kJ/mol, energy change +10 ± 2 kJ/mol
* CC[C@]1(C)CC[C@H]1Br, Ea = 416 ± 2 kJ/mol, energy change +19 ± 2 kJ/mol

Start: CCSC(Cl)P(C)Cl
* CCSC=P(C)(Cl)Cl, Ea = 136 ± 2 kJ/mol, energy change +24 ± 2 kJ/mol  ([1,2] shift of a group)
* CCS/C(Cl)=P/C.Cl, Ea = 255 ± 2 kJ/mol, energy change +144 ± 2 kJ/mol  (loss of hydrogen chloride)
* C=PC(Cl)SCC.Cl, Ea = 278 ± 2 kJ/mol, energy change +174 ± 2 kJ/mol  (loss of hydrogen chloride)
* CCSP(C)(Cl)=CCl, Ea = 298 ± 9 kJ/mol, energy change +73 ± 2 kJ/mol  ([1,2] shift of a group)
* C=C.CP(Cl)C(S)Cl, Ea = 321 ± 2 kJ/mol, energy change +111 ± 2 kJ/mol  (loss of ethylene)
* CCCl.CP(Cl)C=S, Ea = 328 ± 2 kJ/mol, energy change +85 ± 2 kJ/mol

Start: CSC(=C=C=C=S)SC
* C=S.CSC#CC=C=S, Ea = 202 ± 3 kJ/mol, energy change +120 ± 3 kJ/mol
* CSC(=S)C(C)=C=C=S, Ea = 269 ± 9 kJ/mol, energy change -81 ± 3 kJ/mol  ([1,3] shift of a group)
* C=S.CSC=C=C=C=S, Ea = 296 ± 9 kJ/mol, energy change +118 ± 3 kJ/mol
* CSC(=S)C#CC(C)=S, Ea = 355 ± 9 kJ/mol, energy change -65 ± 3 kJ/mol  ([1,5] shift of a group)

Start: CC1BCCCC1
* BCCC/C=C/C, Ea = 112 ± 2 kJ/mol, energy change +94 ± 2 kJ/mol
* BC(C)CCC=C, Ea = 124 ± 2 kJ/mol, energy change +101 ± 2 kJ/mol
* CB1CCCCC1, Ea = 194 ± 2 kJ/mol, energy change -53 ± 2 kJ/mol
* B=C(C)CCCC, Ea = 223 ± 2 kJ/mol, energy change +196 ± 2 kJ/mol
* B=CCCCCC, Ea = 235 ± 2 kJ/mol, energy change +186 ± 2 kJ/mol
* CB1CCCC1C, Ea = 247 ± 2 kJ/mol, energy change -33 ± 2 kJ/mol

Start: CSB(C)C.FCC=C=S
* CSC(=S)C(CF)B(C)C, Ea = 70 ± 3 kJ/mol, energy change -62 ± 3 kJ/mol

Start: CCC(=O)OC1(O)CN1O
* CCC(=O)O.O=C1CN1O, Ea = 106 ± 3 kJ/mol, energy change +76 ± 3 kJ/mol
* CCC(=O)OC(=O)CNO, Ea = 177 ± 3 kJ/mol, energy change -100 ± 3 kJ/mol
* CCC(=O)OC/C(O)=N\O, Ea = 179 ± 3 kJ/mol, energy change -92 ± 3 kJ/mol
* CCC(=O)OC/C(O)=N/O, Ea = 188 ± 3 kJ/mol, energy change -114 ± 3 kJ/mol
* CC[C@]1(O)ON2C[C@]2(O)O1, Ea = 217 ± 3 kJ/mol, energy change +19 ± 3 kJ/mol
* CCC(=O)O.OC1=CN1O, Ea = 259 ± 3 kJ/mol, energy change +192 ± 3 kJ/mol

Start: C=C1CO[Si](C)(C(C)=O)S1
* C=C1CO[Si](C)(C(=C)O)S1, Ea = 282 ± 3 kJ/mol, energy change +26 ± 3 kJ/mol  ([1,3] hydrogen shift)
* C=C(C=O)S[SiH](C)C(C)=O, Ea = 356 ± 3 kJ/mol, energy change +156 ± 3 kJ/mol
* C#CCO[Si](C)(S)C(C)=O, Ea = 361 ± 3 kJ/mol, energy change +137 ± 3 kJ/mol
* C=C1CO[Si](C)(C)S1.[C-]#[O+], Ea = 370 ± 3 kJ/mol, energy change -20 ± 3 kJ/mol  (loss of carbon monoxide)

Start: C=C[C@](N)(Cl)[C@@H]1CNC(=O)O1
* C=CC(=N)C1CNC(=O)O1.Cl, Ea = 116 ± 3 kJ/mol, energy change +70 ± 3 kJ/mol  (loss of hydrogen chloride)
* C=C=C(N)C1CNC(=O)O1.Cl, Ea = 169 ± 3 kJ/mol, energy change +129 ± 3 kJ/mol  (loss of hydrogen chloride)
* C/C=C(\N)Cl.O=c1[nH]cco1, Ea = 250 ± 3 kJ/mol, energy change +93 ± 3 kJ/mol
* C[C@@H](Cl)C(=N)[C@@H]1CNC(=O)O1, Ea = 269 ± 3 kJ/mol, energy change -15 ± 3 kJ/mol
* C=CC(N)(Cl)CC=N.O=C=O, Ea = 370 ± 3 kJ/mol, energy change +28 ± 3 kJ/mol  (loss of carbon dioxide)
* N[C@]1(Cl)CCN2C[C@@H]1OC2=O, Ea = 402 ± 4 kJ/mol, energy change -10 ± 3 kJ/mol

Start: COC1NC=C(N)S1
* CO/C=N\CC(N)=S, Ea = 271 ± 2 kJ/mol, energy change -49 ± 2 kJ/mol
* CC(NC=O)C(N)=S, Ea = 277 ± 2 kJ/mol, energy change -164 ± 2 kJ/mol
* COC/N=C\C(N)=S, Ea = 286 ± 3 kJ/mol, energy change +4 ± 2 kJ/mol